Calculated reactions, lowest barriers found (gas phase, electronic energies; reactants and products apart; closed-shell steps only)

CC1C=CC1=C=NCC=N

| product | reaction energy (kcal/mol) | barrier (kcal/mol) | kind |
|---|---|---|---|
| C=CN[C@]1(C#N)C=C[C@H]1C | -24.5 ± 0.7 | 26.0 ± 0.7 | [3,3] sigmatropic shift |


C[C@H]1C[C@@H]1CCN

| product | reaction energy (kcal/mol) | barrier (kcal/mol) | kind |
|---|---|---|---|
| CC/C=C/CCN | -6.7 ± 0.5 | 72.8 ± 2.1 |  |
| C/C=C/CCCN | -6.2 ± 0.5 | 73.8 ± 2.1 |  |
| CC(C)/C=C/CN | -6.8 ± 0.5 | 79.1 ± 2.1 |  |
| CC(C)/C=C\CN | -5.5 ± 0.5 | 81.1 ± 2.1 |  |
| CC1CCCNC1 | -21.7 ± 0.5 | 81.3 ± 0.5 |  |
| C=CC(C)CCN | -5.3 ± 0.5 | 81.3 ± 0.5 |  |
| C=N.C[C@H]1C[C@@H]1C | 21.3 ± 0.5 | 105.7 ± 0.5 |  |


CC#CC(Br)CC(C)(C)C

| product | reaction energy (kcal/mol) | barrier (kcal/mol) | kind |
|---|---|---|---|
| Br.CC#C/C=C/C(C)(C)C | 14.0 ± 0.8 | 45.8 ± 0.7 | loss of hydrogen bromide |
| Br.C=C=C=CCC(C)(C)C | 26.6 ± 0.8 | 49.4 ± 0.7 | loss of hydrogen bromide |
| CC#CC(CBr)C(C)(C)C | -2.5 ± 0.7 | 69.1 ± 0.7 |  |


C=C(OC)[C@H]1CO[C@H]1C

| product | reaction energy (kcal/mol) | barrier (kcal/mol) | kind |
|---|---|---|---|
| C=COC/C=C(/C)OC | 1.2 ± 0.4 | 53.5 ± 0.4 |  |
| C=CC(=C)OC.CC=O | 2.8 ± 0.4 | 60.1 ± 0.4 | retro-[2+2] cycloaddition |
| C=C(/C=C\C)OC.C=O | 11.5 ± 0.4 | 63.9 ± 0.4 | retro-[2+2] cycloaddition |
| C=CC(CO)C(=C)OC | -6.4 ± 0.4 | 63.9 ± 0.4 |  |
| C=C(OC)[C-]1C[OH+]C1C | 80.8 ± 0.4 | 87.2 ± 0.4 | hydrogen shift |


O=N[C@]12NN1C[C@H]2O

| product | reaction energy (kcal/mol) | barrier (kcal/mol) | kind |
|---|---|---|---|
| [O-]/N=C1\[NH+]=NCC1O | -26.1 ± 0.6 | 19.0 ± 2.1 | ring opening |
| O=CCN1N/C1=N\O | -12.1 ± 0.6 | 45.2 ± 0.6 |  |
| N[C@@]1(N=O)N=C[C@H]1O | -32.4 ± 0.6 | 60.4 ± 0.6 |  |
| O=NC1(/C=C/O)NN1 | -9.5 ± 0.6 | 88.0 ± 0.6 |  |
| CN1NC1(C=O)N=O | -3.9 ± 0.6 | 88.6 ± 0.6 |  |


N#CNC=O.[C-]#[N+]C(=O)N=S

| product | reaction energy (kcal/mol) | barrier (kcal/mol) | kind |
|---|---|---|---|
| O=CN=C=[N+]=C=[NH+]/C([O-])=N/[S-] | 9.2 ± 2.1 | 45.3 ± 2.2 | addition |


SC1COCCS1

| product | reaction energy (kcal/mol) | barrier (kcal/mol) | kind |
|---|---|---|---|
| [S-]C1COCC[SH+]1 | 43.9 ± 0.5 | 45.9 ± 0.5 | [1,3] hydrogen shift |
| OCC1SCCS1 | -9.5 ± 0.5 | 65.9 ± 0.5 |  |
| S/C=C/OCCS | 16.9 ± 0.5 | 70.8 ± 2.1 |  |
| SCC1OCCS1 | -2.2 ± 0.5 | 72.4 ± 0.5 |  |
| C=C(S)SCCO | 9.2 ± 0.5 | 73.9 ± 0.5 |  |
| C=CSC(S)CO | 12.3 ± 0.5 | 76.8 ± 0.5 |  |
| SSC1CCOC1 | -3.0 ± 0.5 | 79.5 ± 0.6 |  |


CC/N=C1\CP1.O=C(Cl)CCCl

| product | reaction energy (kcal/mol) | barrier (kcal/mol) | kind |
|---|---|---|---|
| C/C=N/[C@]1(O[C@H](Cl)CCCl)CP1 | -13.5 ± 0.9 | 38.6 ± 0.8 | addition |
| CC/N=C1\CP1C(O)(Cl)CCCl | -7.9 ± 0.9 | 68.5 ± 0.8 | addition |